Calculated relative energies of isomers, kJ/mol (gas phase, no zero-point energy; best shapes found)

N#CC1(CCF)N=CCO1  0
C=CN=[N+]=C=C([O-])CCF  226 ± 3
FCCC1=C=NN=CCO1  280 ± 3
C=CN1N=C1C(=O)CCF  282 ± 3

C[C@@H]1C[Si@H]2N[C@H](CN2C)O1  0
C[C@@H]1C[Si@@H]2CNC[C@@H](N2)O1  43 ± 3
C=NC[C@H]1N[SiH2]C[C@@H](C)O1  91 ± 3
C=NC/C=N/[SiH2]CC(C)O  149 ± 3

CCC(C)(Br)C#CNC  0
CNC#CC(C)(C)CBr  2 ± 3
CCC(C)(Br)C1=CN1C  141 ± 3
CN[C@H]1CC[C@@]2(C)[Br+][C-]12  152 ± 3

CC(=S)[C@H]1C[C@@H]2O[C@H](C)[BH2-][O+]2C1  0
C=COC(C)[BH2-]/[O+]=C(\C)C(C)=S  89 ± 4
C=CO[C@H](C)[BH2-][O+]1C[C@@H]1C(C)=S  195 ± 4
C/C1=C2/C[O+]2[BH2-]C(C)OCCS1  224 ± 4
C=CO[C@H](C)[BH2-]O[C@@H]1C[S+]=C1C  228 ± 4

CC(C)=CC1=NCOC1  0
C=NC(C=O)C=C(C)C  52 ± 3
CC1(C)C=C2COCN21  142 ± 3

CO[P+](OC)(OCC=O)[O][Al-]([Cl])([Cl])[Cl]  0
CO[P+](OC)(O/C=C/O)[O][Al-]([Cl])([Cl])[Cl]  46 ± 4
COP1(OCC=O)([OH+][Al-]([Cl])([Cl])[Cl])CO1  251 ± 4

O=C(O)C1CCCOC1=O  0
O=C(O)C(C(=O)O)C1CC1  48 ± 2
O=C(O)C(=C(O)O)C1CC1  77 ± 2

CC(C)(C)C(C(=O)O)C(=O)O  0
CC(C)(C)C(C(=O)O)=C(O)O  52 ± 2
CC(C)(C)C1C(=O)OC1(O)O  88 ± 2

CCC1=C(O)C(Cl)=C(C=O)C1  0
CCC1=CC(C=O)C(Cl)=C1O  11 ± 3
CCC1C=C(C=O)C(Cl)=C1O  14 ± 3
CCC(=C=O)C/C(C=O)=C/Cl  83 ± 3
CCC12CC(=CO1)C(Cl)=C2O  320 ± 3

CC1(N)OCNC(=S)S1  0
CC(N)(S)OCN=C=S  49 ± 3
CC([NH3+])([S-])OCN=C=S  109 ± 3